Loss of hydrogen chloride, calculated (gas phase, no zero-point energy; products apart; closed-shell steps only)

(barrier, reaction energy; kcal/mol)
CC/C=C/CCl | C=C=CCC.Cl | 65.7 ± 2.0 | 29.2 ± 0.4
C[C@@](S)(C#CBr)[C@@H](N)Cl | CC(S)(C#CBr)C=N.Cl | 30.9 ± 0.7 | 18.6 ± 0.6
NC/C=C/CCl | C=C/C=C/N.Cl | 55.7 ± 0.4 | 8.9 ± 0.4
C[C@@H]1[C@H](F)O[C@@]1(C)Cl | CC1=C(C)C(F)O1.Cl | 42.8 ± 0.6 | 26.6 ± 0.6
C[C@@]1(Cl)C[C@@H]1C(=S)Cl | CC1=CC1C(=S)Cl.Cl | 75.4 ± 0.6 | 35.7 ± 0.6
CCC(Cl)(C=O)CN | CCC(=C=O)CN.Cl | 71.6 ± 0.6 | 20.7 ± 0.6
CC(C)C(F)(Cl)CO | CC(C)=C(F)CO.Cl | 55.9 ± 0.6 | 20.4 ± 0.6
OCC/C=C/CCl | C=C/C=C/CO.Cl | 57.2 ± 0.5 | 14.8 ± 0.5
ClC/C=C/C1CCC1 | C=C=CC1CCC1.Cl | 65.2 ± 2.1 | 29.3 ± 0.6
N#CC/C=C/CCl | C=C/C=C/C#N.Cl | 60.6 ± 0.5 | 12.8 ± 0.5
[SiH3]/C=C\CCl | C=C=C[SiH3].Cl | 73.3 ± 0.4 | 24.2 ± 0.4